[R]C=CN(C)CC=O ([1,4] hydrogen shift): computed barriers against R (electronic energies, gas phase; lowest routes found; machine-learned potential, ±0.6 kcal/mol)

R = methyl: C/C=C/N(C)CC=O → CC/C=[N+](C)\C=C/[O-]

R,barrier relative to R = H / kcal/mol,reaction energy / kcal/mol
hydroxymethyl,-1,+11
methoxy,-1,+10
propynyl,-2,+14
methyl,-1,+11
H,0,+9
(R = H: 41 kcal/mol)